Easiest reactions found, calculated (gas phase, electronic energies; products apart; closed-shell steps only; machine-learned potential)

reactant: C=CSC1(O)CNCO1
product: CC=S.O=C1CNCO1
reaction energy: -3 ± 3 kJ/mol
barrier: 119 ± 3 kJ/mol

reactant: C=CSC1(O)CNCO1
product: C=CSC(=O)CNCO
reaction energy: -15 ± 3 kJ/mol
barrier: 182 ± 3 kJ/mol


reactant: C=COCC(C)(F)OC=C
product: C=COCC(=C)F.CC=O
reaction energy: +67 ± 3 kJ/mol
barrier: 233 ± 3 kJ/mol

reactant: C=COCC(C)(F)OC=C
product: C=CO/C=C(\C)F.CC=O
reaction energy: +61 ± 3 kJ/mol
barrier: 233 ± 3 kJ/mol

reactant: C=COCC(C)(F)OC=C
product: C=CO/C=C(\C)OC=C.F
reaction energy: +87 ± 3 kJ/mol
barrier: 239 ± 3 kJ/mol

reactant: C=COCC(C)(F)OC=C
product: C=CO/C=C(/C)F.CC=O
reaction energy: +63 ± 3 kJ/mol
barrier: 242 ± 3 kJ/mol

reactant: C=COCC(C)(F)OC=C
product: C=CO.C=CO/C=C(\C)F
reaction energy: +100 ± 3 kJ/mol
barrier: 322 ± 3 kJ/mol

reactant: C=COCC(C)(F)OC=C
product: C=CO[C@@]1(F)CO[C@@H](C)C1
reaction energy: -66 ± 3 kJ/mol
barrier: 381 ± 3 kJ/mol


reactant: C=C(CNC)[SiH](C)C
product: C=C=C.CN[SiH](C)C
reaction energy: +74 ± 2 kJ/mol
barrier: 265 ± 2 kJ/mol


reactant: CC(C)/C(F)=C(/N)CF
product: C=C(N)C(F)=C(C)C.F
reaction energy: +43 ± 3 kJ/mol
barrier: 267 ± 3 kJ/mol

reactant: CC(C)/C(F)=C(/N)CF
product: CC(C)=C=C(N)CF.F
reaction energy: +103 ± 3 kJ/mol
barrier: 288 ± 3 kJ/mol

reactant: CC(C)/C(F)=C(/N)CF
product: CC(C)/C(F)=C(/[NH3+])[CH-]F
reaction energy: +280 ± 3 kJ/mol
barrier: 327 ± 3 kJ/mol

reactant: CC(C)/C(F)=C(/N)CF
product: CC1CCC(N)=C1F.F
reaction energy: -18 ± 3 kJ/mol
barrier: 356 ± 9 kJ/mol

reactant: CC(C)/C(F)=C(/N)CF
product: CC(C)=C(F)C(=N)CF.[H][H]
reaction energy: +132 ± 3 kJ/mol
barrier: 390 ± 3 kJ/mol